Calculated reaction energies (electronic energies, gas phase; reactants and products apart; closed-shell steps only; ±0.6 kcal/mol)

Reactions of C=NN/C(=C\N)CC

| product | reaction energy (kcal/mol) |
|---|---|
| C#N.CCC(=N)CN | -15 |


Reactions of C=C1C=CN=N1.O=C1NC1Br

| product | reaction energy (kcal/mol) |
|---|---|
| C=C1N=NC[C@H]1OC1=N[C@H]1Br | -5 |
| Br[C@H]1N[C@]12OCC1=C[C@H]2N=N1 | 28 |
| Br[C@H]1N[C@@]12OCC1=C[C@H]2N=N1 | 30 |


Reactions of C=CC(N)S/C=C\C(C)=O

| product | reaction energy (kcal/mol) |
|---|---|
| CC(=O)C(C=S)C/C=C/N | -3 |
| C=CC=N.CC(=O)CC=S | 18 |


Reactions of [SiH3]OC1=NCC1

| product | reaction energy (kcal/mol) |
|---|---|
| O=C1CCN1[SiH3] | -8 |
| C=NC(=C)O[SiH3] | 4 |
| C=C.N#CO[SiH3] | 18 |
| [O-][SiH2][N+]1=CCC1 | 6 |
| [SiH3]OC1=[NH+][CH-]C1 | 51 |


Reactions of BrC1N=CON1.BrCC1CPO1

| product | reaction energy (kcal/mol) |
|---|---|
| BrCC1CPO1.N/C(Br)=N\C=O | -44 |
| BrC[C@H]1CP(N2CON[C@H]2Br)O1 | -22 |


Reactions of C[C@]12NC[C@H]1OC2=O

| product | reaction energy (kcal/mol) |
|---|---|
| C[C@]12NC[C@H]1O2.[C-]#[O+] | 26 |
| CC1=CCN1.O=C=O | -11 |
| C[C@@]12[C@H]3CN1[C@]2(O)O3 | 44 |


Reactions of C#C/C=C/SC(C=C)C(C)=O

| product | reaction energy (kcal/mol) |
|---|---|
| C#CC(C=S)C/C=C\C(C)=O | -2 |


Reactions of C=C1NB(S)NC1=N

| product | reaction energy (kcal/mol) |
|---|---|
| CC1=NB(S)NC1=N | 8 |
| C=C(C#N)NB(N)S | 8 |
| C=CNB(S)NC#N | 15 |


Reactions of NCOOC(Br)=C1OO1

| product | reaction energy (kcal/mol) |
|---|---|
| NCOC1(C(=O)Br)OO1 | -89 |


Reactions of C=CC(S/C=C\C(=O)OC)S(C)(=O)=O

| product | reaction energy (kcal/mol) |
|---|---|
| C=CC(S/C=C\C(=O)OC)S(=C)(=O)O | 48 |


Reactions of C=CC(N)S/C=C/c1ccc(N)cc1

| product | reaction energy (kcal/mol) |
|---|---|
| C=CC=N.Nc1ccc(CC=S)cc1 | 19 |


Reactions of C=C/C(COCO)=N\OC

| product | reaction energy (kcal/mol) |
|---|---|
| C=C/C(CO)=N\OC.C=O | 17 |
| C.C=C=C(COCO)N=O | 40 |